Easiest reactions found, calculated (electronic energies, gas phase; reactants and products apart; from a machine-learned potential)

reactant: FP1C[C@@H]2ON[C@@H]21
product: N=CP(F)CC=O
reaction energy: -229 ± 2 kJ/mol
barrier: 148 ± 9 kJ/mol

reactant: FP1C[C@@H]2ON[C@@H]21
product: ONC1C=CP1F
reaction energy: -54 ± 2 kJ/mol
barrier: 229 ± 2 kJ/mol

reactant: FP1C[C@@H]2ON[C@@H]21
product: ONC1=CCP1F
reaction energy: -73 ± 2 kJ/mol
barrier: 412 ± 2 kJ/mol

reactant: FP1C[C@@H]2ON[C@@H]21
product: N=C1C(O)CP1F
reaction energy: -214 ± 2 kJ/mol
barrier: 432 ± 2 kJ/mol

* * *

reactant: C/C(N)=C(/N)Cl
product: CC(N)=C=N.Cl
reaction energy: 129 ± 2 kJ/mol
barrier: 189 ± 2 kJ/mol

reactant: C/C(N)=C(/N)Cl
product: CC(=N)C(=N)Cl.[H][H]
reaction energy: 111 ± 2 kJ/mol
barrier: 301 ± 2 kJ/mol

* * *

reactant: O=CC1=CC(NO)C1=O
product: O=C=C(C=O)/C=C/NO
reaction energy: -44 ± 3 kJ/mol
barrier: 88 ± 3 kJ/mol

reactant: O=CC1=CC(NO)C1=O
product: N=C1C=C(C=O)C1=O.O
reaction energy: -118 ± 3 kJ/mol
barrier: 243 ± 3 kJ/mol

reactant: O=CC1=CC(NO)C1=O
product: C=C(C=O)C(=O)/C=N/O
reaction energy: -79 ± 3 kJ/mol
barrier: 247 ± 9 kJ/mol

reactant: O=CC1=CC(NO)C1=O
product: O=CC1=CNC(O)C1=O
reaction energy: -285 ± 3 kJ/mol
barrier: 312 ± 3 kJ/mol

* * *

reactant: CNCS.Oc1cs[nH]c1=S
product: CNCS.Oc1csnc1S
reaction energy: 8 ± 3 kJ/mol
barrier: 28 ± 3 kJ/mol

reactant: CNCS.Oc1cs[nH]c1=S
product: CN(CS)C(=S)/C(O)=C\SN
reaction energy: 14 ± 3 kJ/mol
barrier: 235 ± 3 kJ/mol

reactant: CNCS.Oc1cs[nH]c1=S
product: CN(CS)SC1=C(O)CSN1
reaction energy: 77 ± 3 kJ/mol
barrier: 331 ± 3 kJ/mol

* * *

reactant: CS[C@@]1(C)O[C@@H]1N
product: CSC(N)C(C)=O
reaction energy: -92 ± 2 kJ/mol
barrier: 117 ± 2 kJ/mol

reactant: CS[C@@]1(C)O[C@@H]1N
product: CSC(C)(O)C=N
reaction energy: -53 ± 2 kJ/mol
barrier: 127 ± 2 kJ/mol

reactant: CS[C@@]1(C)O[C@@H]1N
product: CSC(C)(N)C=O
reaction energy: -71 ± 2 kJ/mol
barrier: 177 ± 2 kJ/mol

reactant: CS[C@@]1(C)O[C@@H]1N
product: C=C(SC)C(N)O
reaction energy: -34 ± 2 kJ/mol
barrier: 206 ± 2 kJ/mol

* * *

reactant: B[C@@H]1OC(=C)[C@H](C=O)O1
product: BC(=O)O/C(C)=C\C=O
reaction energy: -92 ± 3 kJ/mol
barrier: 225 ± 3 kJ/mol

reactant: B[C@@H]1OC(=C)[C@H](C=O)O1
product: B[C@@H]1O[C@@H]2C[C@]2(C=O)O1
reaction energy: 50 ± 3 kJ/mol
barrier: 284 ± 3 kJ/mol

reactant: B[C@@H]1OC(=C)[C@H](C=O)O1
product: BC1OC(=C)/C(=C\O)O1
reaction energy: 25 ± 3 kJ/mol
barrier: 294 ± 3 kJ/mol